Computed reactions, easiest found (electronic energies, gas phase; products apart; closed-shell steps only; from a machine-learned potential)

reactant: C=N[C@@]([SiH3])(CC)[C@@H](N)CN
product: C=N[C@]1(CC)[SiH2]NC[C@@H]1N.[H][H]
barrier: 47.8 ± 0.7 kcal/mol
reaction energy: -1.4 ± 0.7 kcal/mol

reactant: C=N[C@@]([SiH3])(CC)[C@@H](N)CN
product: CC[C@]1([SiH3])NCN[C@H]1CN
barrier: 50.0 ± 0.7 kcal/mol
reaction energy: -8.9 ± 0.7 kcal/mol

reactant: C=N[C@@]([SiH3])(CC)[C@@H](N)CN
product: C=[NH+][C@@]([SiH2-])(CC)[C@@H](N)CN
barrier: 59.5 ± 0.7 kcal/mol
reaction energy: 39.6 ± 0.7 kcal/mol

reactant: C=N[C@@]([SiH3])(CC)[C@@H](N)CN
product: C=NC([SiH3])(CC)[C-](N)C[NH3+]
barrier: 68.5 ± 0.7 kcal/mol
reaction energy: 64.3 ± 0.7 kcal/mol

reactant: C=N[C@@]([SiH3])(CC)[C@@H](N)CN
product: C=N.C=NC([SiH3])(CC)CN
barrier: 103.2 ± 0.7 kcal/mol
reaction energy: 23.3 ± 0.7 kcal/mol

reactant: O=C/C(Cl)=N\O
product: OC1ON=C1Cl
barrier: 56.9 ± 0.5 kcal/mol
reaction energy: 13.0 ± 0.4 kcal/mol

reactant: O=C/C(Cl)=N\O
product: N#CCl.O.[C-]#[O+]
barrier: 57.7 ± 0.5 kcal/mol
reaction energy: -25.0 ± 0.4 kcal/mol

reactant: O=C/C(Cl)=N\O
product: O=C=C(Cl)N=O.[H][H]
barrier: 70.7 ± 0.4 kcal/mol
reaction energy: 47.7 ± 0.4 kcal/mol

reactant: O=C/C(Cl)=N\O
product: O/N=C/Cl.[C-]#[O+]
barrier: 75.3 ± 0.4 kcal/mol
reaction energy: -2.1 ± 0.4 kcal/mol

reactant: CC1(SNS)CCO1
product: CC(CCO)=S=NS
barrier: 40.7 ± 0.6 kcal/mol
reaction energy: 7.2 ± 0.6 kcal/mol

reactant: CC1(SNS)CCO1
product: CC1([SH+]N[S-])CCO1
barrier: 43.7 ± 0.6 kcal/mol
reaction energy: 38.7 ± 0.6 kcal/mol

reactant: CC1(SNS)CCO1
product: C[C-]1OCC[S+]1NS
barrier: 50.2 ± 0.6 kcal/mol
reaction energy: 27.8 ± 0.6 kcal/mol

reactant: CC1(SNS)CCO1
product: C=C(C)SNS.C=O
barrier: 52.8 ± 0.6 kcal/mol
reaction energy: 11.9 ± 0.6 kcal/mol

reactant: CC1(SNS)CCO1
product: C=C1CCO1.SNS
barrier: 56.0 ± 0.6 kcal/mol
reaction energy: 27.4 ± 0.6 kcal/mol

reactant: CC1(SNS)CCO1
product: CCO/C(C)=[S+]\N[S-]
barrier: 59.8 ± 0.6 kcal/mol
reaction energy: 24.0 ± 2.1 kcal/mol

reactant: CC1(SNS)CCO1
product: C=C.CC(=O)SNS
barrier: 62.0 ± 0.6 kcal/mol
reaction energy: -3.3 ± 0.6 kcal/mol